Calculated start, saddle point and product (gas phase, no zero-point energy; ±3 kJ/mol)

C#CSC(O)(C=C)/N=N/C → C/N=N/C(O)=C/CC=C=S ([3,3] sigmatropic shift)

Start (Å)
C 0.74 -2.53 2.77
C 0.96 -2.05 1.68
S 1.30 -1.41 0.16
C 0.01 -0.04 0.14
O -1.26 -0.52 0.22
C 0.32 0.94 1.22
C -0.48 1.14 2.26
N 0.36 0.57 -1.17
N -0.48 0.29 -2.04
C -0.18 0.84 -3.35
H 0.55 -2.96 3.72
H -1.53 -0.72 -0.69
H 1.27 1.45 1.11
H -1.41 0.60 2.36
H -0.20 1.83 3.04
H -1.04 1.43 -3.67
H 0.72 1.45 -3.32
H -0.06 0.01 -4.04

Saddle point (Å), 62 kJ/mol above the start
C 0.68 -1.68 2.77
C 1.00 -1.91 1.60
S 1.22 -1.65 0.02
C -0.32 0.24 0.08
O -1.51 -0.35 0.08
C 0.19 0.81 1.25
C -0.27 0.40 2.48
N 0.19 0.74 -1.17
N -0.53 0.38 -2.12
C -0.05 0.85 -3.41
H 0.52 -1.88 3.81
H -1.70 -0.55 -0.85
H 1.09 1.38 1.15
H -1.23 -0.10 2.55
H 0.15 0.81 3.38
H -0.85 1.41 -3.88
H 0.84 1.46 -3.30
H 0.15 -0.02 -4.03

Product (Å), -101 kJ/mol from the start
C 0.97 -1.57 2.64
C 1.77 -2.12 1.76
S 2.72 -2.76 0.70
C -0.52 0.30 0.01
O -1.77 -0.20 0.06
C 0.35 0.24 1.03
C 0.06 -0.41 2.34
N -0.10 0.93 -1.18
N -1.00 0.93 -2.04
C -0.61 1.57 -3.29
H 0.96 -2.00 3.64
H -2.15 -0.01 -0.81
H 1.32 0.67 0.85
H -0.98 -0.74 2.36
H 0.17 0.33 3.14
H -1.29 2.40 -3.47
H 0.42 1.92 -3.24
H -0.73 0.85 -4.09

Bond lengths, start to saddle to product (Å; atoms in order): S3-C4 1.88, 2.44, 4.51; C1-C7 3.89, 2.30, 1.51